Calculated reactions, lowest barriers found (electronic energies, gas phase; products apart; machine-learned potential)

reaction, barrier, reaction energy (kJ/mol)
CO/C=C/[N+](=O)[O-]>>COC1C=[N+]([O-])O1  157 ± 2  84 ± 2
CO/C=C/[N+](=O)[O-]>>COC=C=[N+]([O-])O  249 ± 2  175 ± 2
CO/C=C/[N+](=O)[O-]>>[O-]/[N+](O)=C/C1CO1  303 ± 2  79 ± 2
C=COCCN>>C=CN.CC=O  216 ± 2  11 ± 2
C=COCCN>>CC1NCCO1  247 ± 2  -63 ± 2
C=COCCN>>C=COC=C.N  300 ± 2  64 ± 2
C=COCCN>>C=CN.C=CO  310 ± 2  49 ± 2
C=COCCN>>C[C@@H]1OC[C@H]1N  398 ± 2  2 ± 2
C=COCCN>>C1COCCN1  455 ± 2  -42 ± 2
C=COCCN>>C=COC.C=N  480 ± 2  102 ± 2
C=COCCCl>>C=CCl.CC=O  217 ± 2  32 ± 2
C=COCCCl>>C=COC=C.Cl  273 ± 2  75 ± 2
C=COCCCl>>C=COC(C)Cl  299 ± 2  -18 ± 2
C=COCCCl>>C=CCl.C=CO  307 ± 2  71 ± 2
C=COCCCl>>C=C.O=CCCl  319 ± 9  51 ± 2
C=COCCCl>>ClCC1CCO1  340 ± 9  10 ± 2